Computed reactions, easiest found (gas phase, electronic energies; products apart; closed-shell steps only; from a machine-learned potential)

From C=Cc1ccco1
  C1=CC2CC=C2O1   barrier 259 ± 1 kJ/mol, ΔE 191 ± 1 kJ/mol
  C1=CC2CC=C1O2   barrier 364 ± 1 kJ/mol, ΔE 315 ± 1 kJ/mol
  C=C=C=C/C=C\O   barrier 374 ± 1 kJ/mol, ΔE 181 ± 1 kJ/mol
  C=CC=C=CC=O   barrier 389 ± 1 kJ/mol, ΔE 125 ± 1 kJ/mol
  C=C=C/C=C\C=O   barrier 392 ± 1 kJ/mol, ΔE 130 ± 2 kJ/mol
  O=CC1C=C=CC1   barrier 406 ± 2 kJ/mol, ΔE 289 ± 8 kJ/mol
  C=C=C1C=CCO1   barrier 419 ± 1 kJ/mol, ΔE 141 ± 1 kJ/mol
  C1=CC2(C=C2)OC1   barrier 433 ± 1 kJ/mol, ΔE 219 ± 1 kJ/mol
  C=C=C=CCC=O   barrier 479 ± 1 kJ/mol, ΔE 184 ± 1 kJ/mol

* * *

From Nc1ccc(/C=C\CCl)cc1
  NC1=CC/C(=C\C=C\Cl)C=C1   barrier 212 ± 3 kJ/mol, ΔE 114 ± 3 kJ/mol
  NC1=CC/C(=C\C=C/Cl)C=C1   barrier 229 ± 3 kJ/mol, ΔE 111 ± 3 kJ/mol
  N=C1C=CC(/C=C\CCl)=CC1   barrier 338 ± 3 kJ/mol, ΔE 117 ± 3 kJ/mol

* * *

From COC/C=C/[Si](C)(C)C
  C=CC[Si](C)(C)C.C=O   barrier 202 ± 3 kJ/mol, ΔE 37 ± 3 kJ/mol
  C=C=C[Si](C)(C)C.CO   barrier 334 ± 3 kJ/mol, ΔE 94 ± 3 kJ/mol
  C=CCOC.C=[Si](C)C   barrier 377 ± 3 kJ/mol, ΔE 228 ± 3 kJ/mol
  C[Si](C)(C)CC1COC1   barrier 392 ± 3 kJ/mol, ΔE 4 ± 3 kJ/mol
  C.C=[Si](C)/C=C/COC   barrier 393 ± 3 kJ/mol, ΔE 213 ± 3 kJ/mol